Isomers, calculated energies in kJ/mol (gas phase, no zero-point energy; best shapes found; from a machine-learned potential, ±3 kJ/mol)

isomer,energy
O=C1C=C=C(C=S)O/N=C\S1,0
O=C1S[N+]([O-])=CC1C#CC=S,2
O=N[C@H]1SC(=O)[C@H]1C#CC=S,19

isomer,energy
C=C/C(C)=C\C(=O)CN,0
C=C/C(C)=C/C(O)=C/N,22
CC1=CC/C1=C(/O)CN,73
C=CC(C)=C=C(O)CN,103
CC1=C(C(=O)CN)C1C,126

isomer,energy
CC(C)(S)C(=O)CF,0
CC1(C)SC1(O)CF,17
CC(C)(S)/C(O)=C\F,46

isomer,energy
C=C=C1C(=O)OCC1(C)OC,0
C=C1OCC(C)(OC)C1=C=O,18
C=C=C1C(=O)COC1(C)CO,24
C#CC1=C(O)OCC1(C)OC,76
C#CC(=C=O)C(C)(CO)OC,137

isomer,energy
CCC1C=C(C(C)=N)OCC1,0
C=C(N)C1=CC(CC)CCO1,21
C=CC(CC)CC(=O)C(C)=N,27
CCC1CC=[O+][C-](C(C)=N)C1,169

isomer,energy
C[C@H]1C[C@H](C)[C@@](N)(F)O1,0
C[C@@H]1O[C@](C)(N)C[C@@H]1F,36
C[C@H]1C[C@@H](F)[C@@](C)(N)O1,40
CC(=O)[C@H](F)C[C@H](C)N,60
CC(=N)[C@H](F)C[C@H](C)O,80
C=C(N)[C@H](F)C[C@H](C)O,93